Calculated reactions, lowest barriers found (electronic energies, gas phase; products apart; ±0.02 eV)

{"reactant": "S=C=C1COCS1", "reactions_ev": [{"product": "C=C1SC1=S.C=O", "barrier": 1.87, "reaction_energy": 1.18, "type": "loss of formaldehyde"}, {"product": "S=CC1=COCS1", "barrier": 2.58, "reaction_energy": -0.53, "type": "[1,3] hydrogen shift"}]}